Lowest calculated barriers found (gas phase, no zero-point energy; products apart, ions in contact; closed-shell steps only; machine-learned potential)

reaction, barrier, reaction energy (kcal/mol)
C=CCN(C)NC(N)O -> C=CCN(C)NC=N.O | 40.0 ± 0.6 | 12.8 ± 0.6
C=CCN(C)NC(N)O -> C=CCN(C)/N=C\N.O | 40.1 ± 0.6 | 4.1 ± 0.6
C=CCN(C)NC(N)O -> C=CCN(C)NC=O.N | 48.0 ± 0.6 | 2.0 ± 0.6
C=CCN(C)NC(N)O -> C=CC.C=NNC(N)O | 52.6 ± 0.7 | 10.1 ± 0.7
C=CCN(C)NC(N)O -> C=CCN(C)/N=C/N.O | 53.4 ± 0.6 | 6.9 ± 0.6
CCCP(OC)C(Br)NC -> CCC/P(=C\NC)=[O+]/C.[Br-] | 16.7 ± 0.7 | 7.3 ± 0.7
CCCP(OC)C(Br)NC -> CCC/P(=C\NC)=[O+]\C.[Br-] | 17.6 ± 0.7 | 9.4 ± 0.8
CCCP(OC)C(Br)NC -> CCC/P(=C/NC)=[O+]\C.[Br-] | 24.4 ± 0.7 | 10.5 ± 0.7
CCCP(OC)C(Br)NC -> C=O.CCCPC(Br)NC | 89.7 ± 0.7 | 31.4 ± 0.7
CO[C@@]1(C)[C@H]2C[C@H]21 -> C=C/C=C(\C)OC | 44.0 ± 0.3 | -29.3 ± 0.3
CO[C@@]1(C)[C@H]2C[C@H]21 -> CC(=O)[C@H]1C[C@H]1C | 88.9 ± 0.3 | -43.7 ± 0.3
COC1CCOCS1 -> CO/C=C/COCS | 61.5 ± 0.6 | 17.4 ± 0.6
COC1CCOCS1 -> COCCCOC=S | 65.9 ± 0.6 | 5.9 ± 0.6
COC1CCOCS1 -> CO/C=C\COCS | 66.7 ± 0.6 | 19.0 ± 0.6
COC1CCOCS1 -> C=CC(OC)SCO | 78.9 ± 0.6 | 11.4 ± 0.6
COC1CCOCS1 -> COCC1COCS1 | 89.2 ± 0.6 | 1.3 ± 0.6
COC1CCOCS1 -> CCC(OC)SC=O | 91.2 ± 2.1 | -8.7 ± 0.6
COC1CCOCS1 -> COC1(S)CCOC1 | 106.2 ± 2.1 | 1.6 ± 0.6